Calculated start, saddle point and product (electronic energies, gas phase; machine-learned potential, ±0.7 kcal/mol)

CC[SiH](C)C([SiH3])=C=C=O → CC[Si@@H](C)[C@H]1[SiH2]C1=C=O

Reactant (Å):
C -2.449 1.502 -0.363
C -1.609 0.330 0.157
Si 0.109 0.284 -0.580
C 1.070 1.809 -0.099
C 1.013 -1.246 0.048
Si 1.574 -1.416 1.831
C 1.272 -2.263 -0.782
C 1.185 -2.745 -1.996
O 1.245 -3.402 -2.964
H -3.445 1.503 0.079
H -1.984 2.459 -0.127
H -2.566 1.453 -1.445
H -2.108 -0.617 -0.064
H -1.522 0.382 1.246
H 0.029 0.156 -2.052
H 2.070 1.798 -0.530
H 1.173 1.878 0.986
H 0.564 2.710 -0.445
H 0.420 -1.184 2.725
H 2.146 -2.752 2.066
H 2.581 -0.373 2.114

Transition state (Å), 48 kcal/mol above it:
C -2.461 1.492 -0.150
C -1.608 0.340 0.391
Si 0.028 0.186 -0.498
C 1.089 1.696 -0.236
C 0.995 -1.350 0.073
Si 0.831 -1.908 1.830
C 1.714 -2.060 -0.853
C 1.937 -2.179 -2.111
O 2.230 -2.442 -3.221
H -3.427 1.541 0.350
H -1.967 2.452 -0.003
H -2.647 1.376 -1.217
H -2.146 -0.607 0.286
H -1.433 0.475 1.462
H -0.208 -0.047 -1.937
H 2.056 1.579 -0.725
H 1.261 1.873 0.827
H 0.608 2.584 -0.650
H 0.304 -0.907 2.770
H 1.755 -2.922 2.355
H 1.858 -0.907 1.055

Product (Å), at -13 kcal/mol:
C -2.448 1.773 -0.038
C -1.474 0.927 0.787
Si -0.136 0.122 -0.243
C 0.833 1.392 -1.207
C 0.998 -0.874 0.849
Si 0.775 -2.702 1.011
C 2.013 -1.778 0.109
C 2.925 -1.661 -0.800
O 3.768 -1.592 -1.604
H -3.233 2.203 0.584
H -1.934 2.597 -0.535
H -2.929 1.173 -0.812
H -2.015 0.137 1.316
H -1.003 1.542 1.560
H -0.760 -0.831 -1.194
H 1.658 0.923 -1.745
H 1.251 2.150 -0.544
H 0.203 1.894 -1.942
H 1.172 -3.383 2.250
H -0.309 -3.372 0.284
H 1.413 -0.371 1.720

Bond lengths, start to saddle to product (Å; atoms in order): Si6–H21 1.48, 1.63, 2.52; C5–H21 2.74, 1.38, 1.09; Si6–C7 2.76, 2.83, 1.79